Easiest reactions found, calculated (gas phase, electronic energies; reactants and products apart; machine-learned potential)

# CC(S)C1=CNC1

| product | barrier (kJ/mol) | reaction energy (kJ/mol) |
|---|---|---|
| C=C(C=N)C(C)S | 131 ± 2 | -88 ± 2 |
| C[C@@H]1S[C@@H]2NC[C@H]12 | 201 ± 2 | -13 ± 2 |
| CC(S)=C1CNC1 | 244 ± 9 | -11 ± 2 |

# OC1C=CS1

| product | barrier (kJ/mol) | reaction energy (kJ/mol) |
|---|---|---|
| O/C=C/C=S | 57 ± 2 | -43 ± 2 |
| C=CSC=O | 320 ± 8 | -61 ± 2 |

# O=CC(C=O)/C=C\C(=O)O

| product | barrier (kJ/mol) | reaction energy (kJ/mol) |
|---|---|---|
| O=CC(C=O)=CC=C(O)O | 114 ± 2 | 43 ± 2 |
| O=C/C=C/C=C(/O)OC=O | 166 ± 2 | 44 ± 2 |
| O=C/C=C\C=C(\O)OC=O | 178 ± 2 | 55 ± 2 |
| O.O=C=CC=C(C=O)C=O | 195 ± 2 | 99 ± 2 |
| O=C[C@@H]1[C@@H]2OC(O)=C[C@H]1O2 | 201 ± 2 | 145 ± 2 |
| O=CC1=COC(C(=O)O)C1 | 233 ± 2 | -26 ± 2 |

# COCOCc1ccncc1.[SiH4]

| product | barrier (kJ/mol) | reaction energy (kJ/mol) |
|---|---|---|
| COCOCC1=CCN=CC1[SiH3] | 179 ± 4 | 12 ± 4 |
| COCOCC1([SiH3])C=CNC=C1 | 250 ± 4 | 11 ± 4 |
| COCc1ccncc1.CO[SiH3] | 285 ± 4 | -123 ± 4 |
| COCO.[SiH3]Cc1ccncc1 | 346 ± 9 | -77 ± 4 |